Lowest calculated barriers found (gas phase, no zero-point energy; products apart; closed-shell steps only; from a machine-learned potential, ±0.6 kcal/mol)

reaction, barrier, reaction energy (kcal/mol)
C=C(C/N=C\C)OC -> C=CN1CC1(C)OC | 46.0 | 13.0
C=C(C/N=C\C)OC -> C=C([O-])C/[N+](C)=C\C | 69.5 | 21.3
C=C(C/N=C\C)OC -> C=C([CH-]/[NH+]=C\C)OC | 71.1 | 18.9
C=C(C/N=C\C)OC -> C/C=N\C=C(\C)OC | 74.7 | -3.8
C=C(C/N=C\C)OC -> C=C(CN[C]C)OC | 81.0 | 30.9
C=NC(C)/C=C(\C)N(C)C -> CC1=NCC(C)(N(C)C)C1 | 71.9 | -23.2
C[C@@H](CS)[C@@H]1NCO1 -> C=N.CC(C=O)CS | 40.7 | 1.3
C[C@@H](CS)[C@@H]1NCO1 -> C=S.CCC1NCO1 | 83.0 | 27.9